Isomers by computed energy, kJ/mol (electronic energies, gas phase; best shapes found; from a machine-learned potential, ±3 kJ/mol)

N/C=C/C(O)=C\C(=O)Cl  0
NCC(=C=O)/C=C(\O)Cl  115
NC[C@@H]1C(=O)[C@H]1C(=O)Cl  122